Calculated reactions, lowest barriers found (gas phase, electronic energies; products apart; machine-learned potential, ±0.5 kcal/mol)

# C[C@H](O)[C@](C)(O)F
→ CC(=O)C(C)O.F: barrier 38 kcal/mol, energy change 11 kcal/mol  (loss of hydrogen fluoride)
→ C[C@@H]1O[C@@]1(C)O.F: barrier 51 kcal/mol, energy change 30 kcal/mol  (loss of hydrogen fluoride)
→ C/C(O)=C(/C)O.F: barrier 61 kcal/mol, energy change 25 kcal/mol  (loss of hydrogen fluoride)
→ C=CC(C)(O)F.O: barrier 76 kcal/mol, energy change 19 kcal/mol  (loss of water)
→ C=C(F)C(C)O.O: barrier 81 kcal/mol, energy change 28 kcal/mol  (loss of water)
→ C/C(O)=C(\C)F.O: barrier 88 kcal/mol, energy change 22 kcal/mol  (loss of water)